Calculated barriers (electronic energies, gas phase; closed-shell steps only; ±0.6 kcal/mol)

Reactions of FCCOC(F)(F)F

| product | barrier (kcal/mol) | kind |
|---|---|---|
| C=COC(F)(F)F.F | 67.2 | loss of hydrogen fluoride |
| C=CF.OC(F)(F)F | 70.2 |  |
| FCCF.O=C(F)F | 75.3 |  |

---

Reactions of CC(=O)O/N=C\S(C)(=O)=O

| product | barrier (kcal/mol) | kind |
|---|---|---|
| CC(=O)OS(C)(=O)=CN=O | 46.6 | [1,5] shift of a group |
| CC(=O)ON=C=S(C)(=O)O | 57.1 | [1,3] hydrogen shift |
| C=S(=O)(O)/C=N\OC(C)=O | 64.9 | [1,3] hydrogen shift |

---

Reactions of CO[C@]12CO[C@@]1(Cl)C2(C)C

| product | barrier (kcal/mol) | kind |
|---|---|---|
| COC1(Cl)COC1=C(C)C | 36.7 |  |

---

Reactions of C=C(C)N(/C=N/C)SC

| product | barrier (kcal/mol) | kind |
|---|---|---|
| C=C(C)/N=C/NC.C=S | 38.0 |  |
| C/N=C/N=C(C)C.C=S | 41.7 |  |